Calculated reactions, lowest barriers found (gas phase, no zero-point energy; reactants and products apart; from a machine-learned potential)

COCN(C)CN
1. C=N.C=NC.CO; ΔE = 154 ± 2 kJ/mol, barrier 213 ± 2 kJ/mol
2. C=N.CNCOC; ΔE = 88 ± 2 kJ/mol, barrier 245 ± 2 kJ/mol
3. CO.[CH]N(C)CN; ΔE = 206 ± 2 kJ/mol, barrier 246 ± 2 kJ/mol  (loss of methanol)
4. C=[N+]([CH2-])COC.N; ΔE = 208 ± 2 kJ/mol, barrier 332 ± 2 kJ/mol  (loss of ammonia)
5. C=NCOC.CN; ΔE = 87 ± 2 kJ/mol, barrier 344 ± 2 kJ/mol  (loss of methylamine)
6. C=NC.COCN; ΔE = 72 ± 2 kJ/mol, barrier 391 ± 2 kJ/mol
7. C.CN(C=O)CN; ΔE = -76 ± 2 kJ/mol, barrier 414 ± 3 kJ/mol  (loss of methane)

* * *

CC(F)(CCS)[SiH2]CBr
1. CC(CBr)(CCS)[SiH2]F; ΔE = -189 ± 3 kJ/mol, barrier 154 ± 3 kJ/mol
2. C[C@H](CCS)[Si@@H](F)CBr; ΔE = -218 ± 3 kJ/mol, barrier 171 ± 3 kJ/mol
3. C[Si@H](Br)[C@](C)(F)CCS; ΔE = -169 ± 3 kJ/mol, barrier 233 ± 3 kJ/mol
4. CC(F)CCS[SiH2]CBr; ΔE = -87 ± 3 kJ/mol, barrier 258 ± 3 kJ/mol
5. C/C(CCS)=[SiH]\CBr.F; ΔE = 132 ± 3 kJ/mol, barrier 304 ± 3 kJ/mol  (loss of hydrogen fluoride)
6. C=S.CC(C)(F)[SiH2]CBr; ΔE = 109 ± 3 kJ/mol, barrier 369 ± 9 kJ/mol

* * *

BCC(F)C#C.CC1(C)CC1P
1. C#C[C@H](F)CBC[C@H](P)C(C)C; ΔE = -154 ± 4 kJ/mol, barrier 116 ± 4 kJ/mol
2. B[C@]1(CC[C@]2(C)C[C@H]2P)C[C@@H]1F; ΔE = -137 ± 4 kJ/mol, barrier 299 ± 9 kJ/mol

* * *

C=C=CC#CS.C=CNC(O)O
1. C=C=CC(=C=S)CCNC(O)O; ΔE = -150 ± 4 kJ/mol, barrier 103 ± 4 kJ/mol  (addition)
2. C=C=C/C(=C\S)OC(O)NC=C; ΔE = -125 ± 4 kJ/mol, barrier 203 ± 4 kJ/mol  (addition)